Calculated reaction energies (gas phase, no zero-point energy; reactants and products apart; closed-shell steps only; ±0.5 kcal/mol)

C[C@@]1(N)CS[C@@H]1S

| product | reaction energy (kcal/mol) |
|---|---|
| CC(N)(C=S)CS | 3 |
| CC(N)CSC=S | 0 |
| C=C(C)N.S=CS | 18 |

CN(C)C1CNN1

| product | reaction energy (kcal/mol) |
|---|---|
| C=NN[CH-][NH+](C)C | 40 |

C1C2=NSNC12.N[C@@H]1N[C@H]2C[C@@H]12

| product | reaction energy (kcal/mol) |
|---|---|
| C1[C@@H]2[C@H]1N[C@H]2[NH2+][C@@]12C[C@@H]1NS[N-]2 | -1 |